Computed activation energies (gas phase, electronic energies; from a machine-learned potential, ±0.5 kcal/mol)

reactant: CCC/C(N)=C\S
product: CCCC1(N)CS1
barrier: 39.3 kcal/mol

reactant: CCC/C(N)=C\S
product: CCCC(=N)CS
barrier: 60.2 kcal/mol

reactant: CCC/C(N)=C\S
product: CCCC(N)C=S
barrier: 63.5 kcal/mol

reactant: CCC/C(N)=C\S
product: C=C(N)C=S.CC
barrier: 70.5 kcal/mol